Calculated reactions, lowest barriers found (electronic energies, gas phase; products apart; from a machine-learned potential)

reactant: C=C(OC)C1(O)CO1
product: C=C(OC)C(=O)CO
barrier: 35.9 ± 0.3 kcal/mol
reaction energy: -22.2 ± 0.3 kcal/mol

reactant: C=C(OC)C1(O)CO1
product: C=C(OC)C(O)C=O
barrier: 49.0 ± 2.0 kcal/mol
reaction energy: -17.1 ± 0.3 kcal/mol

reactant: C=C(OC)C1(O)CO1
product: COC1(C)OCC1=O
barrier: 53.9 ± 0.3 kcal/mol
reaction energy: -15.4 ± 0.3 kcal/mol

reactant: C=C(OC)C1(O)CO1
product: C=C(OC)C(=O)OC
barrier: 57.1 ± 2.0 kcal/mol
reaction energy: -28.7 ± 0.3 kcal/mol

reactant: C=C(OC)C1(O)CO1
product: CO/C(C)=C(\O)C=O
barrier: 66.9 ± 2.0 kcal/mol
reaction energy: -25.0 ± 0.3 kcal/mol

reactant: C=C/C(CC)=C1/CCCCN1
product: C/C=C(/CC)C1=NCCCC1
barrier: 32.3 ± 0.8 kcal/mol
reaction energy: -2.8 ± 0.8 kcal/mol

reactant: CC/C(=N\C)OC(C)N
product: CC=N.CCC(=O)NC
barrier: 24.8 ± 0.6 kcal/mol
reaction energy: +3.3 ± 0.6 kcal/mol

reactant: CC/C(=N\C)OC(C)N
product: C=CN.CCC(=O)NC
barrier: 40.6 ± 0.6 kcal/mol
reaction energy: +6.3 ± 0.6 kcal/mol

reactant: CC/C(=N\C)OC(C)N
product: CCC(=O)N(C)C(C)N
barrier: 41.1 ± 0.6 kcal/mol
reaction energy: -11.5 ± 0.6 kcal/mol

reactant: C=C1C=CNC1=O
product: C=C1C=CN=C1O
barrier: 54.7 ± 0.5 kcal/mol
reaction energy: +13.3 ± 0.5 kcal/mol

reactant: C=C1C=CNC1=O
product: N=CC1CC1=C=O
barrier: 84.9 ± 0.6 kcal/mol
reaction energy: +51.2 ± 0.5 kcal/mol

reactant: C=C1C=CNC1=O
product: CC1=CC=NC1=O
barrier: 98.5 ± 0.5 kcal/mol
reaction energy: +10.6 ± 0.5 kcal/mol